Isomers by computed energy, kJ/mol (gas phase, electronic energies; best shapes found; ±3 kJ/mol)

| isomer | energy |
|---|---|
| O=C1BC(PO)CN1 | 0 |
| OPC1BC(O)=NC1 | 29 |
| OPC1=[BH-]C(O)=[NH+]C1 | 35 |
| C=C(BC(=N)O)PO | 77 |
| O=C1[BH-]=C(PO)C[NH2+]1 | 80 |
| NC/C(=[BH-]\C#[O+])PO | 81 |
| O=C1[BH2-]C(=[PH]=[OH+])CN1 | 194 |

| isomer | energy |
|---|---|
| C=C(C#CCCN)SC | 0 |
| CSC(C)=C=C=CCN | 24 |
| CS[C@@H](C)C#C[C@H]1CN1 | 60 |
| CSC(C)=C=C=[C-]C[NH3+] | 285 |

| isomer | energy |
|---|---|
| CC/C(C)=C(\C=C=N)SC | 0 |
| C=C(C)C(=C=C(C)N)SC | 10 |
| C=C(CC)C(=C=CN)SC | 30 |
| CC/C(C)=C(\C#CN)SC | 39 |

| isomer | energy |
|---|---|
| C/C=N/C[BH-]1CC(O)[OH+]1 | 0 |
| C/C=N/CBCC(O)O | 4 |
| CC/N=C/BCC(O)O | 7 |
| CCN1CBCC(O)O1 | 121 |
| CCN(O)CBCC=O | 149 |